Computed reactant, transition state and product (electronic energies, gas phase; from a machine-learned potential, ±0.6 kcal/mol)

N[C@H](O)[C@@](O)(Cl)CO → N.O=CC(O)(Cl)CO (loss of ammonia)

Start (Å)
N 0.4 1.7 -0.4
C 0.4 0.4 -0.9
O -0.3 0.3 -2.2
C -0.5 -0.6 -0.0
O -1.8 -0.3 -0.2
Cl -0.1 -2.3 -0.6
C -0.1 -0.6 1.4
O 1.3 -0.8 1.7
H -0.5 2.0 -0.1
H 1.1 1.8 0.3
H 1.4 -0.0 -1.0
H -0.0 1.2 -2.6
H -2.0 -0.2 -1.1
H -0.4 0.4 1.8
H -0.7 -1.3 2.0
H 1.5 -1.6 1.3

Saddle point (Å), 38 kcal/mol above the start
N 0.4 1.6 -0.5
C 0.4 0.2 -1.0
O -0.2 0.4 -2.2
C -0.5 -0.7 -0.1
O -1.8 -0.4 -0.4
Cl -0.1 -2.4 -0.5
C -0.3 -0.6 1.4
O 1.1 -0.7 1.8
H -0.2 1.8 0.2
H 1.3 2.0 -0.3
H 1.4 -0.2 -1.0
H -0.0 1.6 -1.6
H -1.8 -0.2 -1.3
H -0.6 0.4 1.7
H -0.9 -1.3 1.9
H 1.3 -1.6 1.5

Product (Å), +9 kcal/mol from the start
N 0.4 2.3 0.0
C 0.2 -0.3 -1.3
O -0.3 0.1 -2.3
C -0.6 -1.1 -0.3
O -1.9 -1.0 -0.6
Cl 0.1 -2.8 -0.6
C -0.3 -0.7 1.2
O 1.1 -0.8 1.5
H -0.0 3.0 0.6
H 1.4 2.3 0.3
H 1.3 -0.2 -1.1
H 0.4 2.7 -0.9
H -2.0 -0.7 -1.5
H -0.6 0.3 1.3
H -0.9 -1.4 1.8
H 1.3 -1.8 1.4

Bond lengths, start to saddle to product (Å; atoms in order): N1–C2 1.44, 1.53, 2.96; O3–H12 0.96, 1.38, 3.00; N1–H12 2.29, 1.20, 1.01